Easiest reactions found, calculated (gas phase, electronic energies; products apart; machine-learned potential, ±3 kJ/mol)

Reactions of COCC(=O)C1=C(C)OCN1
- C=[NH+]/C(C(=O)COC)=C(/C)[O-]: Ea = 91 kJ/mol, energy change +25 kJ/mol
- C=C(O)C1=C(C)OCN1.C=O: Ea = 272 kJ/mol, energy change +78 kJ/mol